[1,5] hydrogen shift, calculated (gas phase, electronic energies; closed-shell steps only)

reaction energy, barrier in kcal/mol
CCC(=S)C1=CCC=N1 → CCC(=S)C1=NCC=C1: -2.1 ± 0.6, 26.2 ± 0.6
CC1=C(F)CC=C1S → CC1=C(S)CC=C1F: -1.6 ± 0.6, 32.6 ± 0.6
C=NC1=C(C)CC(O)O1 → C=C1CC(O)O/C1=N/C: -0.5 ± 0.6, 39.8 ± 0.6
C#CC1=C(C)C1O → C=C=C1C(=C)C1O: 4.4 ± 0.3, 55.9 ± 0.3
CSC(=S)C1=CCO1 → CS/C(S)=C1\C=CO1: 11.4 ± 0.6, 61.2 ± 0.6
COC(F)C=C=C=S → CO/C(F)=C/C#CS: 1.5 ± 0.6, 61.7 ± 0.6
CC1=C([O-])C[NH+]=[PH]=C1 → CC1=C(O)CNP=C1: 2.5 ± 0.6, 68.2 ± 0.6
CC(=O)/C(F)=C/NO → C/C(O)=C(F)/C=N\O: -2.3 ± 0.6, 75.2 ± 0.6
CC1=CC=C(N)C1 → C=C1C=CC(N)C1: 6.5 ± 0.5, 75.3 ± 0.5
CC1N=C(Br)C1=O → CC1=NC(Br)=C1O: 41.2 ± 0.5, 99.8 ± 0.5